Addition, calculated reaction energy and barrier (electronic energies, gas phase; relative to separate molecules; closed-shell steps only; from a machine-learned potential)

(reaction energy, barrier; kcal/mol)
C#C[S+]1[BH2-]C1P.S=C=C=C=CS → PC1[BH2-][S+]1/[C-]=C\C(=C=C=S)C=[SH+]: -6 ± 2, 14 ± 1
COC(C)C=O.NC(=O)N(Cl)Cl → CO[C@@H](C)[C@H](O)OC(=N)N(Cl)Cl: 2 ± 1, 17 ± 1
C=C(F)CBr.S=C1C2C(=S)N12 → F/C(=C\Br)C[C@@]1(S)[C@H]2C(=S)N21: -20 ± 1, 24 ± 1
CP(C)CC=N.Oc1ccoc1 → CP(C)CC(N)Oc1ccoc1: -16 ± 1, 32 ± 1
C/C=C(\O)Br.N/C(Cl)=C\P → CC[C@@](O)(Br)[C@@H](P)C(=N)Cl: -28 ± 1, 39 ± 1
C1=NN[SiH2]C1.C=C1SC1(C)F → C[C@@]1(F)S[C@@H]1C[Si@H]1CC=NN1: -41 ± 1, 43 ± 1
C=C=C1CC1F.O=C(Br)C1CS1 → C/C(O/C(Br)=C1\CS1)=C1/CC1F: -6 ± 1, 46 ± 1
C=CCOO.C=CO → C=COCCCOO: -17 ± 1, 53 ± 1
CON[SiH2]C.Cc1occc1F → CON[SiH2]C[C@@H]1C=C(F)[C@@H](C)O1: -6 ± 1, 64 ± 1
C=COCCF.FCCNCS → FCCOCCC(F)CNCS: -23 ± 1, 99 ± 1